Calculated reactions, lowest barriers found (gas phase, electronic energies; products apart; closed-shell steps only; from a machine-learned potential)

{"reactant": "S[C@@H]1N[C@]2(Cl)C[C@H]1C2", "reactions_kj_mol": [{"product": "[S-][C@@H]1[NH2+][C@]2(Cl)C[C@H]1C2", "barrier": 119, "reaction_energy": 70, "error": 2, "type": "[1,3] hydrogen shift"}, {"product": "C=C1C[C@H](S)[C@H](Cl)N1", "barrier": 268, "reaction_energy": -81, "error": 9}, {"product": "S=CNC1(Cl)CCC1", "barrier": 294, "reaction_energy": -38, "error": 2}, {"product": "S[C@@H]1[NH2+][C@]2(Cl)[CH-][C@H]1C2", "barrier": 323, "reaction_energy": 292, "error": 3, "type": "hydrogen shift"}, {"product": "C[C@@H]1CC(Cl)=N[C@H]1S", "barrier": 389, "reaction_energy": -93, "error": 3}]}

* * *

{"reactant": "COC(=O)/C(=N\\N)ON(C)[SiH3]", "reactions_kj_mol": [{"product": "CN[SiH2]O/C(=N/N)C(=O)OC", "barrier": 168, "reaction_energy": -347, "error": 3}, {"product": "CN([SiH3])OC1=NNC1=O.CO", "barrier": 271, "reaction_energy": 167, "error": 3, "type": "loss of methanol"}]}